Isomers by computed energy, kJ/mol (gas phase, no zero-point energy; best shapes found; from a machine-learned potential, ±2 kJ/mol)

CC(C)(C#N)CC=O < CCC(C)(C#N)C=O < CC1(C#N)CCOC1 < C=CC(C)(C#N)CO < C[C@@]12CO[C@@H](C1)C2=N < C[C@@]12CCO[C@@H]1C2=N < N=C1CC12CCOC2 < C=COCC(C)=C=N
0, 6, 13, 54, 147, 176, 181, 186